Computed barriers for different R in [R]CC=O with vinyl alcohol (addition) (gas phase, electronic energies; relative to separate molecules; lowest routes found; machine-learned potential, ±0.019 eV)

R = propynyl: C=CO.CC#CCC=O → CC#CCC(O)CC=O

| R | barrier relative to R = H (eV) | reaction energy (eV) |
|---|---|---|
| methoxy | -0.14 | -1.19 |
| amino | -0.14 | -1.07 |
| methylsulfinyl | -0.09 | -1.19 |
| acetyl | -0.06 | -1.18 |
| dimethylphosphino | -0.04 | -0.97 |
| methoxycarbonyl | -0.04 | -1.19 |
| propynyl | -0.03 | -1.11 |
| chloromethyl | -0.02 | -1.14 |
| acetamido | -0.02 | -1.12 |
| H | 0.00 | -1.07 |
(R = H: 0.67 eV)